Hydrogen shift, carried by another molecule: 12 computed examples (electronic energies, gas phase; reactants and products apart; closed-shell steps only)

barrier, reaction energy in kcal/mol
- CN(C)C.O/C=C/Oc1ccccc1 → CN(C)C.O=CCOc1ccccc1: 14.3 ± 1.0, -8.9 ± 1.0
- C#[N+][O-].N#C/C=C/O → N#C/C=C/O.[C-]#[N+]O: 47.6 ± 0.6, 14.7 ± 0.6
- BrC1=NNCC1.C=CCSP → BrC1=CCNN1.C=CCSP: 78.2 ± 0.8, 13.8 ± 0.8
- CNC.O/C=C/F → CNC.O=CCF: 16.0 ± 0.5, -10.3 ± 0.5
- CN(C)C.O=C(O)C/C=C/O → CN(C)C.O/C=C/C=C(O)O: 22.3 ± 0.8, 21.9 ± 0.8
- CNC.O/C=C/Br → CNC.O=CCBr: 13.7 ± 0.5, -9.4 ± 0.5
- C=C/N=C\Cl.OC1=NC1 → C=C/N=C\Cl.O=C1CN1: 14.3 ± 0.6, -8.0 ± 0.6
- Nc1ccccc1.O/C=C/CF → Nc1ccccc1.O=CCCF: 27.2 ± 0.8, -7.5 ± 0.8
- C=CO.CO → CC=O.CO: 45.9 ± 0.2, -9.3 ± 0.2
- CC(=O)/C=C\O.c1cc[nH]c1 → C/C(O)=C/C=O.c1cc[nH]c1: 40.0 ± 0.8, 0.2 ± 0.8
- COc1ccc(/C=C/O)cc1.NN → COc1ccc(CC=O)cc1.NN: 24.1 ± 0.9, -6.0 ± 0.9
- CC(=O)/C=C/O.S → CC(=O)CC=O.S: 54.1 ± 0.5, -2.6 ± 0.5